Computed reactions, easiest found (electronic energies, gas phase; reactants and products apart; closed-shell steps only; machine-learned potential)

# CCN(SC)N(C)C

| product | barrier (kJ/mol) | reaction energy (kJ/mol) | kind |
|---|---|---|---|
| C/C=N/N(C)C.CS | 174 ± 3 | +24 ± 2 | loss of methanethiol |
| C=C.CSNN(C)C | 314 ± 2 | +93 ± 2 | loss of ethylene |

* * *

# C=N[Si](C)(N)S.CC/N=C(/O)Cl

| product | barrier (kJ/mol) | reaction energy (kJ/mol) | kind |
|---|---|---|---|
| CCN(CN[Si](C)(N)S)C(=O)Cl | 4 ± 4 | -175 ± 4 | addition |

* * *

# CC/C(=N\OBr)ON

| product | barrier (kJ/mol) | reaction energy (kJ/mol) | kind |
|---|---|---|---|
| CCC(Br)(N=O)ON | 111 ± 9 | -68 ± 2 | [1,3] shift of a group |
| Br.C/C=C(\N=O)ON | 123 ± 9 | +15 ± 2 | loss of hydrogen bromide |

* * *

# C=C(OCl)C1=C=CC=CN1

| product | barrier (kJ/mol) | reaction energy (kJ/mol) | kind |
|---|---|---|---|
| C=C(C#C/C=C\C=N)OCl | 111 ± 3 | +4 ± 3 | ring opening |
| C=C(OCl)c1ccccn1 | 296 ± 3 | -253 ± 3 | [1,5] hydrogen shift |

* * *

# CCC(O)(P)CC(C)=O

| product | barrier (kJ/mol) | reaction energy (kJ/mol) | kind |
|---|---|---|---|
| CCC(=P)CC(C)=O.O | 196 ± 3 | +53 ± 3 | loss of water |
| CC[C@]1(O)C[C@@](C)(O)P1 | 233 ± 3 | +32 ± 3 |  |
| CC/C(P)=C\C(C)=O.O | 267 ± 3 | +51 ± 3 | loss of water |
| CCC(=O)CC(C)=O.P | 299 ± 9 | +40 ± 3 |  |
| C=C(O)CC(O)(P)CC | 301 ± 3 | +47 ± 3 | [1,3] hydrogen shift |
| CCC(O)(P)/C=C(/C)O | 307 ± 3 | +36 ± 3 | [1,3] hydrogen shift |
| CC(C)=O.CCC(=O)P | 369 ± 3 | +44 ± 3 | loss of acetone |

* * *

# C=C/C(C(=N)Br)=C(\N)OC

| product | barrier (kJ/mol) | reaction energy (kJ/mol) | kind |
|---|---|---|---|
| C/C=C(/C(=N)Br)C(=N)OC | 113 ± 3 | -48 ± 3 | [1,5] hydrogen shift |
| COC1(N)CC=C1C(=N)Br | 176 ± 3 | +28 ± 3 | ring closure (ring of 4) |
| C=C/C(C(N)=O)=C(\Br)NC | 219 ± 3 | -116 ± 3 | [1,5] shift of a group |
| C=C/C(C(=N)[OH+]C)=C(\[NH-])Br | 236 ± 3 | +214 ± 3 | [1,3] hydrogen shift |

* * *

# CCN(CC(C)C)NC

| product | barrier (kJ/mol) | reaction energy (kJ/mol) | kind |
|---|---|---|---|
| C=N.CCNCC(C)C | 284 ± 3 | -5 ± 3 |  |
| C=N.CC/N=C\C(C)C.[H][H] | 314 ± 3 | +121 ± 3 |  |

* * *

# CSC(C)(C)CC(C)N

| product | barrier (kJ/mol) | reaction energy (kJ/mol) | kind |
|---|---|---|---|
| C=C(C)CC(C)N.CS | 270 ± 3 | +89 ± 3 | loss of methanethiol |
| CC(C)=CC(C)N.CS | 285 ± 3 | +86 ± 3 | loss of methanethiol |
| C/C=C/C(C)(C)SC.N | 308 ± 3 | +49 ± 3 | loss of ammonia |
| CC=N.CSC(C)(C)C | 347 ± 9 | +65 ± 3 |  |
| C.CSC(C)(C)CC=N | 358 ± 9 | +59 ± 3 | loss of methane |

* * *

# CCO[C@H](C#N)[C@@H](C)N

| product | barrier (kJ/mol) | reaction energy (kJ/mol) | kind |
|---|---|---|---|
| CC=N.CCOC=C=N | 247 ± 3 | +213 ± 3 |  |
| CCO[C-](C#N)C(C)[NH3+] | 252 ± 3 | +219 ± 3 | [1,3] hydrogen shift |
| C=CN.CCOC=C=N | 297 ± 3 | +225 ± 3 |  |
| C=C.C[C@@H](N)[C@H](O)C#N | 301 ± 3 | +68 ± 3 | loss of ethylene |
| C[C@@H](N)[C@H]1[C]N[C@@H](C)O1 | 336 ± 3 | +119 ± 3 |  |
| CCO[C@@H]1C(=N)N[C@@H]1C | 374 ± 3 | +56 ± 3 |  |

* * *

# CC#CCNC

| product | barrier (kJ/mol) | reaction energy (kJ/mol) | kind |
|---|---|---|---|
| C=C=CC.C=N | 208 ± 2 | +72 ± 2 |  |
| C=C=[C-]C[NH2+]C | 256 ± 2 | +231 ± 2 | [1,5] hydrogen shift |
| C#CC.C=NC | 319 ± 2 | +88 ± 2 |  |
| C/C=C1\CN1C | 352 ± 9 | +29 ± 2 |  |
| C=C=C=CNC.[H][H] | 352 ± 2 | +162 ± 2 | loss of hydrogen |

* * *

# C#CN(O)COC

| product | barrier (kJ/mol) | reaction energy (kJ/mol) | kind |
|---|---|---|---|
| COCN=C=CO | 209 ± 9 | -179 ± 2 | [1,3] shift of a group |
| C=C=[N+]([O-])COC | 232 ± 2 | +4 ± 2 | [1,4] hydrogen shift |
| ON1[C]CCOC1 | 233 ± 2 | -75 ± 2 |  |

* * *

# C=C=C(C)C(N)=O

| product | barrier (kJ/mol) | reaction energy (kJ/mol) | kind |
|---|---|---|---|
| C=C(N)C(C)=C=O | 192 ± 2 | +28 ± 2 | [1,3] shift of a group |
| C=C1OC(N)=C1C | 194 ± 2 | +109 ± 2 | ring closure (ring of 4) |
| C=C=C(C)C(=N)O | 196 ± 2 | +55 ± 2 | [1,3] hydrogen shift |
| C#C/C(C)=C(/N)O | 216 ± 2 | +84 ± 2 | [1,5] hydrogen shift |
| CC#CC.N=C=O | 239 ± 2 | +67 ± 2 | loss of isocyanic acid |
| C=CC1(C)NC1=O | 262 ± 2 | +99 ± 2 |  |
| C=C=CC.N=C=O | 324 ± 2 | +84 ± 2 | loss of isocyanic acid |